[3,3] sigmatropic shift, calculated reaction energy and barrier (gas phase, electronic energies; machine-learned potential, ±0.7 kcal/mol)

(reaction energy, barrier; kcal/mol)
FCC1(C(=S)C=S)CN=CO1>>C=NC1OC(CF)=C(C=S)S1  4.8  47.1
C#CC(=O)C(C=O)N=C=O>>O=C=C=CC(=O)/N=C\C=O  16.9  39.8
CC1(O/N=C(/F)Cl)C=C1>>CC1=C[C@H]1[C@](F)(Cl)N=O  3.1  38.0
C=C=C1CC(C)(N)P1C=O>>CC1(N)CC#CCO/C=P\1  22.4  49.5
C=NCCC(=O)CN=C>>C=NCOC(=C)CN=C  18.2  47.6
CCC1=C(C=O)N=C=CCO1>>C=CC1=NC1(C=O)C(=O)CC  -11.2  29.1